Substituent effects on [R][SiH2]OC (loss of methane), calculated (electronic energies, gas phase; closed-shell steps only; lowest routes found; machine-learned potential)

R = 2-furyl: CO[SiH2]c1ccco1 → C.O=[SiH]c1ccco1

barrier, kJ/mol
CO[SiH2]O → C.O=[SiH]O: 354 ± 1
CO[SiH2]F → C.O=[SiH]F: 363 ± 1
CO[SiH2]Br → C.O=[SiH]Br: 364 ± 1
CO[SiH2]Cl → C.O=[SiH]Cl: 365 ± 1
CO[SiH2]P(C)C → C.CP(C)[SiH]=O: 365 ± 2
CO[SiH2]OC(F)(F)F → C.O=[SiH]OC(F)(F)F: 366 ± 2
CO[SiH2]C1CC1 → C.O=[SiH]C1CC1: 366 ± 2
CO[SiH2]c1ccco1 → C.O=[SiH]c1ccco1: 367 ± 2
CO[SiH2]c1ccc(C)cc1 → C.Cc1ccc([SiH]=O)cc1: 368 ± 3
CO[SiH2]c1ccncc1 → C.O=[SiH]c1ccncc1: 370 ± 3
CO[SiH2]C(C)(C)C → C.CC(C)(C)[SiH]=O: 371 ± 2
CO[SiH2]C(C)C → C.CC(C)[SiH]=O: 372 ± 2
CO[SiH2]c1ccc(OC)cc1 → C.COc1ccc([SiH]=O)cc1: 372 ± 3
CC[SiH2]OC → C.CC[SiH]=O: 372 ± 2
CO[SiH2]C1CCC1 → C.O=[SiH]C1CCC1: 372 ± 2
CO[SiH2]c1ccc(N)cc1 → C.Nc1ccc([SiH]=O)cc1: 373 ± 3
CO[SiH2]C → C.C[SiH]=O: 374 ± 1
CO[SiH2]C#N → C.N#C[SiH]=O: 375 ± 2
COC[SiH2]OC → C.COC[SiH]=O: 375 ± 2
CO[SiH2]C(F)F → C.O=[SiH]C(F)F: 375 ± 2
C#C[SiH2]OC → C.C#C[SiH]=O: 376 ± 2
CO[SiH2][SiH3] → C.O=[SiH][SiH3]: 376 ± 1
CO[SiH2]SC → C.CS[SiH]=O: 376 ± 1
CO[SiH2][Si](C)(C)C → C.C[Si](C)(C)[SiH]=O: 377 ± 2
CO[SiH3] → C.O=[SiH2]: 379 ± 1